Easiest reactions found, calculated (electronic energies, gas phase; relative to separate molecules; products in contact; ±0.9 kcal/mol)

From C/C([O-])=C\C(=O)Cc1cccs1

| product | barrier (kcal/mol) | reaction energy (kcal/mol) |
|---|---|---|
| CC(=O)CC(=O)Cc1[c-]ccs1 | 42.4 | 40.3 |
| CC(=O)[C@@H]1C(=O)C[C-]2SC=C[C@H]21 | 49.1 | 48.1 |
| C=C=C/C=C\[S-].CC(=O)C=C=O | 69.5 | 67.9 |

From C=NC1SC1=O.N=C1CC=CO1

| product | barrier (kcal/mol) | reaction energy (kcal/mol) |
|---|---|---|
| N=C1C=C[C@@H](CN[C@H]2SC2=O)O1 | 35.9 | -28.1 |
| O=C1S/C1=N/CNC1CC=CO1 | 36.1 | -2.7 |
| CN([C@@H]1C=CC(=N)O1)[C@H]1SC1=O | 40.6 | -25.0 |